Computed reactions, easiest found (gas phase, no zero-point energy; relative to separate molecules; closed-shell steps only; machine-learned potential, ±0.04 eV)

reaction, barrier, reaction energy (eV)
C=CC=C.CN(C)CS(=O)(=O)Cl>>C=CCCOS(=O)(Cl)=CN(C)C,2.63,1.35